Calculated relative energies of isomers, kJ/mol (electronic energies, gas phase; best shapes found; from a machine-learned potential, ±2 kJ/mol)

| isomer | energy |
|---|---|
| O=C(O)C1=NCCO1 | 0 |
| C/C=N\C(=O)C(=O)O | 14 |
| O=C([O-])C1=[NH+]CCO1 | 69 |
| OC(O)=C1N=CCO1 | 120 |
| [O-]/C(O)=C1/N=CC[OH+]1 | 257 |